Computed barriers and reaction energies (gas phase, electronic energies; relative to separate molecules; products apart, ions in contact; closed-shell steps only)

CCON1C=[CH:1]1.O[C@@H]1NC[C@@H]1[SH:2]>>CCO[N+]1=C[CH2:1]1.O[C@@H]1NC[C@@H]1[S-:2]
broken S2–H3; formed C1–H3
Ea = 27 ± 2 kcal/mol, reaction energy 25 ± 2 kcal/mol

O[B:4](O)[CH2:1]CC[C:2]#[CH:3]>>O[B:4](O)[CH:3]=[C:2]1CC[CH2:1]1
broken C1–B4; formed C1–C2, C3–B4
Ea = 58 ± 1 kcal/mol, reaction energy -11 ± 1 kcal/mol

O[B:5](O)[CH2:2][CH2:1][CH2:3]C#[CH:4]>>O[B:5](O)[CH:4]=C=[CH2:3].[CH2:1]=[CH2:2]
broken C1–C3, C2–B5; formed C4–B5
Ea = 62 ± 1 kcal/mol, reaction energy 17 ± 1 kcal/mol

CC(=[CH2:1])[NH:2][OH:3]>>CC([CH2:1][OH:3])=[NH:2]
broken N2–O3; formed C1–O3
Ea = 49 ± 1 kcal/mol, reaction energy -39 ± 1 kcal/mol

CC(=[CH2:1])[NH:2]O>>CC([CH3:1])=[N:2]O
broken N2–H3; formed C1–H3
Ea = 53 ± 1 kcal/mol, reaction energy -15 ± 1 kcal/mol

C[C:2](=[CH2:1])[NH:3][OH:4]>>C[C:2]1([OH:4])[CH2:1][NH:3]1
broken N3–O4; formed C1–N3, C2–O4
Ea = 57 ± 2 kcal/mol, reaction energy -23 ± 1 kcal/mol

C(=[CH2:1])([CH3:2])[NH:3][OH:4]>>C([CH3:1])(=[CH2:2])[NH2+:3][O-:4]
broken C2–H5, O4–H6; formed C1–H6, N3–H5
Ea = 77 ± 1 kcal/mol, reaction energy 25 ± 1 kcal/mol

C=C/C(=C/[OH:1])[NH:2][OH:3]>>C=CC(C=[O:1])=[NH:2].[OH2:3]
broken O1–H4, N2–O3; formed O3–H4
Ea = 25 ± 1 kcal/mol, reaction energy -30 ± 1 kcal/mol

O=C1ON=CC([SH:2])[NH:1]1>>O=C1ON=CC([S-:2])[NH2+:1]1
broken S2–H3; formed N1–H3
Ea = 44 ± 1 kcal/mol, reaction energy 39 ± 1 kcal/mol

C1=NOC(=[O:1])NC1[SH:2]>>C1=NOC([OH:1])=[NH+]C1[S-:2]
broken S2–H3; formed O1–H3
Ea = 47 ± 1 kcal/mol, reaction energy 37 ± 1 kcal/mol

SC1C=NOC(=[O:1])[NH:2]1>>SC1C=NOC([OH:1])=[N:2]1
broken N2–H3; formed O1–H3
Ea = 49 ± 1 kcal/mol, reaction energy 11 ± 1 kcal/mol

O=C1ON=C[CH:2]([SH:3])[NH:1]1>>O=c1onc[cH:2][n:1]1.[SH2:3]
broken N1–H4, C2–S3; formed S3–H4
Ea = 53 ± 2 kcal/mol, reaction energy 23 ± 1 kcal/mol

O=[C:1]1[NH:2][CH:3]([SH:4])[CH:5]=[N:6][O:7]1>>O=[C:1]=[O:7].[NH:2]=[CH:3][C:5]#[N:6].[SH2:4]
broken C1–N2, C3–S4, C5–H8, N6–O7; formed S4–H8
Ea = 66 ± 1 kcal/mol, reaction energy -21 ± 1 kcal/mol

O=[C:1]1[NH:2]C(S)C=N[O:3]1>>O=[C:1]=[N:2]C(S)/C=N\[OH:3]
broken C1–O3, N2–H4; formed O3–H4
Ea = 75 ± 1 kcal/mol, reaction energy 12 ± 1 kcal/mol

CC(C)C1C[C:1]([SH:2])=C([OH:3])O1>>CC(C)[C@@H]1C[C@@H:1]([SH:2])C(=[O:3])O1
broken S2–H4, O3–H5; formed C1–H4, S2–H5
Ea = 38 ± 1 kcal/mol, reaction energy -18 ± 1 kcal/mol

CC(C)C1CC(S)=[C:1]([OH:2])[O:3]1>>CC(C)C(CC(S)=[C:1]=[O:2])[OH:3]
broken C1–O3, O2–H4; formed O3–H4
Ea = 54 ± 1 kcal/mol, reaction energy 13 ± 1 kcal/mol

CC(C)C1CC([SH:1])=C([OH:2])O1>>CC(C)C1CC(=[S:1])C(=[O:2])O1.[H:3][H:4]
broken S1–H3, O2–H4; formed H3–H4
Ea = 54 ± 1 kcal/mol, reaction energy 17 ± 1 kcal/mol

O=CCC([SH:1])[N:2]=O>>O=CCC([S-:1])[NH+:2]=O
broken S1–H3; formed N2–H3
Ea = 27 ± 1 kcal/mol, reaction energy 16 ± 1 kcal/mol

S[CH:3](C[CH:2]=[O:1])N=[O:4]>>S[C:3]1=N[O:4][CH:2]([OH:1])C1
broken C3–H5; formed O1–H5, C2–O4
Ea = 35 ± 1 kcal/mol, reaction energy -26 ± 1 kcal/mol

O=N[CH:3]([CH2:2]C=[O:1])[SH:4]>>C([OH:1])=[CH2:2].O=N[CH:3]=[S:4]
broken C2–C3, S4–H5; formed O1–H5
Ea = 42 ± 1 kcal/mol, reaction energy 35 ± 2 kcal/mol

O=CCC([SH:1])[N:2]=[O:3]>>O=CCC1[S:1][N:2]1[OH:3]
broken S1–H4; formed S1–N2, O3–H4
Ea = 42 ± 2 kcal/mol, reaction energy 4 ± 1 kcal/mol

SC([CH2:2]C=[O:1])[N:3]=[O:4]>>SC1[CH:2]=C[O:1][N:3]1[OH:4]
broken C2–H5; formed O1–N3, O4–H5
Ea = 49 ± 1 kcal/mol, reaction energy 21 ± 1 kcal/mol

O=CC[CH:1](S)N=[O:2]>>O=CC/[C:1](S)=N\[OH:2]
broken C1–H3; formed O2–H3
Ea = 64 ± 1 kcal/mol, reaction energy -17 ± 1 kcal/mol

C[C:1]1=[C:2](O)N1.N[CH:3](O)C=[S:4]>>C[C@@H:1]1N[C@@:2]1(O)[S:4]/C=[C:3](\N)O
broken C3–H5; formed C1–H5, C2–S4
Ea = 16 ± 1 kcal/mol, reaction energy -70 ± 1 kcal/mol